[R]C(N)C(=O)NC ([1,3] shift of a group): computed barriers for 7 substituents R (gas phase, no zero-point energy; closed-shell steps only; lowest routes found; from a machine-learned potential, ±0.6 kcal/mol)

R = difluoromethyl: CNC(=O)C(N)C(F)F → COC(=N)C(N)C(F)F

| R | barrier (kcal/mol) | reaction energy (kcal/mol) |
|---|---|---|
| trifluoromethoxy | 74.9 | 16.9 |
| bromo | 75.1 | 18.6 |
| methylthio | 75.5 | 19.5 |
| fluoro | 75.7 | 17.8 |
| difluoromethyl | 77.4 | 19.1 |
| mercapto | 77.6 | 20.2 |
| dihydroxyboryl | 83.6 | 19.5 |